Easiest reactions found, calculated (electronic energies, gas phase; reactants and products apart; from a machine-learned potential)

# BO.FC(F)(F)c1ccc([SiH2]Cl)cc1
- OB[C@H]1C=C(C(F)(F)F)C=C[C@@H]1[SiH2]Cl: reaction energy 1.9 ± 1.0 kcal/mol   barrier 37.0 ± 1.0 kcal/mol
- OBC1C=C(C(F)(F)F)CC=C1[SiH2]Cl: reaction energy -2.9 ± 1.0 kcal/mol   barrier 43.3 ± 1.0 kcal/mol
- OB[C@@]1([SiH2]Cl)C=C[C@H](C(F)(F)F)C=C1: reaction energy -4.8 ± 1.0 kcal/mol   barrier 45.9 ± 1.0 kcal/mol
- BO[C@H]1C=C(C(F)(F)F)C=C[C@@H]1[SiH2]Cl: reaction energy 19.4 ± 1.0 kcal/mol   barrier 64.6 ± 1.0 kcal/mol
- BO[SiH2][C@@]1(Cl)C=C[C@H](C(F)(F)F)C=C1: reaction energy 17.8 ± 1.0 kcal/mol   barrier 70.3 ± 1.4 kcal/mol
# C#C[SiH2]Cl.[SiH4]
- C#C[SiH3].[SiH3]Cl: reaction energy 0.7 ± 0.4 kcal/mol   barrier 47.0 ± 0.4 kcal/mol
- C=C([SiH3])[SiH2]Cl: reaction energy -38.7 ± 0.3 kcal/mol   barrier 49.0 ± 0.4 kcal/mol
- [SiH3]/C=C\[SiH2]Cl: reaction energy -34.5 ± 0.3 kcal/mol   barrier 55.7 ± 0.4 kcal/mol
- [SiH3]/C=C/[SiH2]Cl: reaction energy -37.1 ± 0.3 kcal/mol   barrier 58.1 ± 0.4 kcal/mol
- [H][H].[SiH3]C#C[SiH2]Cl: reaction energy -3.9 ± 0.3 kcal/mol   barrier 69.2 ± 0.4 kcal/mol
# FC[SiH2]Cl.c1ccoc1
- FC[Si@H](Cl)[C@@H]1C=CCO1: reaction energy -8.4 ± 0.6 kcal/mol   barrier 35.4 ± 0.6 kcal/mol
- F[C@H]([SiH2]Cl)[C@@H]1C=CCO1: reaction energy -6.4 ± 0.6 kcal/mol   barrier 58.0 ± 0.6 kcal/mol
- FC[SiH](Cl)c1ccco1.[H][H]: reaction energy 0.8 ± 0.6 kcal/mol   barrier 68.8 ± 0.6 kcal/mol
# CC1=CN(C(N)O)C1
- C=C(C)/C=N/C(N)O: reaction energy -20.2 ± 0.6 kcal/mol   barrier 33.4 ± 0.6 kcal/mol
- CC1=CN(C=O)C1.N: reaction energy 2.1 ± 0.6 kcal/mol   barrier 41.3 ± 0.6 kcal/mol
- CC1=CN(C=N)C1.O: reaction energy 9.5 ± 0.6 kcal/mol   barrier 44.2 ± 0.6 kcal/mol
- CC1C=NC1.N=CO: reaction energy 7.8 ± 0.6 kcal/mol   barrier 47.7 ± 0.6 kcal/mol